Lowest calculated barriers found (electronic energies, gas phase; reactants and products apart; closed-shell steps only; from a machine-learned potential)

Start: CC/C(=N/O)N(CNC)NC

| product | barrier (kcal/mol) | reaction energy (kcal/mol) | kind |
|---|---|---|---|
| CC.CNN1CN(C)/C1=N/O | 116.8 ± 0.8 | +26.8 ± 0.8 | loss of ethane |

Start: CNSC(=O)O.NNCC1=CC1

| product | barrier (kcal/mol) | reaction energy (kcal/mol) | kind |
|---|---|---|---|
| CNSC(=O)O[C@@H]1C[C@H]1CNN | 30.7 ± 0.9 | -37.7 ± 0.8 | addition |
| CNSC(=O)N(N)CC1=CC1.O | 39.2 ± 0.8 | -6.8 ± 0.8 |  |
| CNSC(=O)NNCC1=CC1.O | 41.8 ± 0.8 | -6.5 ± 0.8 |  |

Start: C=C(C)C(=C)C(C)S

| product | barrier (kcal/mol) | reaction energy (kcal/mol) | kind |
|---|---|---|---|
| CC1=C(C(C)S)CC1 | 43.0 ± 0.6 | +4.2 ± 0.6 | ring closure (ring of 4) |
| C=C(C)[C@@]1(C)S[C@@H]1C | 47.5 ± 0.6 | -5.7 ± 0.6 |  |
| CC(C)=C1CSC1C | 48.4 ± 2.1 | -4.5 ± 0.6 |  |
| C=C=C(C)C.CC=S | 52.8 ± 0.6 | +33.8 ± 0.6 |  |
| C=C1[C@H](C)CS[C@@H]1C | 62.4 ± 2.1 | -17.2 ± 0.6 |  |
| C=CC(=C)C.CC=S | 79.1 ± 0.6 | +20.6 ± 0.6 |  |

Start: C=N/C(=C\S)C(=O)OC

| product | barrier (kcal/mol) | reaction energy (kcal/mol) | kind |
|---|---|---|---|
| C=[NH+]/C(C=S)=C(\[O-])OC | 8.8 ± 0.7 | +0.5 ± 0.7 | [1,4] hydrogen shift |
| COC(=O)C1=NCC1S | 47.8 ± 0.6 | +9.7 ± 0.6 | ring closure (ring of 4) |
| C=[N+]=C(C[S-])C(=O)OC | 49.6 ± 0.7 | +43.9 ± 2.1 | [1,2] hydrogen shift |

Start: NC(=O)CC(O)COP(=O)(O)O

| product | barrier (kcal/mol) | reaction energy (kcal/mol) | kind |
|---|---|---|---|
| NC(=O)CC1COP(O)(O)(O)O1 | 28.8 ± 0.9 | +11.1 ± 0.8 |  |
| NC(=O)CC(O)C[OH+]P(=O)([O-])O | 50.2 ± 0.8 | +21.9 ± 0.8 | [1,3] hydrogen shift |
| NC1=CC(O)COP(O)(O)(O)O1 | 50.9 ± 0.8 | +38.2 ± 0.8 |  |
| N=C(O)CC(O)COP(=O)(O)O | 52.6 ± 0.9 | +14.8 ± 0.8 | [1,3] hydrogen shift |
| N/C(O)=C\C(O)COP(=O)(O)O | 69.1 ± 0.9 | +28.1 ± 0.8 | [1,3] hydrogen shift |
| CC(O)COP(=O)(O)O.N=C=O | 94.8 ± 0.8 | +17.9 ± 0.8 | loss of isocyanic acid |
| COP(=O)(O)O.NC(=O)CC=O | 117.1 ± 0.8 | +23.4 ± 0.8 |  |

Start: CS(=O)(=O)N1C(=O)CC(=O)NC1=O

| product | barrier (kcal/mol) | reaction energy (kcal/mol) | kind |
|---|---|---|---|
| CS(=O)(=O)N1C(=O)CC(O)=NC1=O | 47.4 ± 0.9 | +13.1 ± 0.9 | [1,3] hydrogen shift |
| CS(=O)(=O)N1C(=O)CC(=O)N=C1O | 48.0 ± 0.9 | +18.8 ± 0.9 | [1,3] hydrogen shift |
| CS(=O)(O)=NC(=O)CC(=O)N=C=O | 58.6 ± 0.9 | +33.5 ± 0.9 |  |
| C=S(=O)(O)N1C(=O)CC(=O)NC1=O | 68.7 ± 0.9 | +36.9 ± 0.9 | [1,3] hydrogen shift |
| COC1=NC(=O)NC(=O)C1.O=S=O | 77.1 ± 0.9 | +7.4 ± 0.9 | loss of sulfur dioxide |
| CS(=O)(=O)N(C(=N)O)C(=O)C=C=O | 82.1 ± 0.9 | +39.5 ± 0.9 |  |

Start: CCOC(C)(Cl)/N=N\C=N

| product | barrier (kcal/mol) | reaction energy (kcal/mol) | kind |
|---|---|---|---|
| CCO/C(C)=N\N=C=N.Cl | 46.9 ± 2.1 | -5.2 ± 0.7 | loss of hydrogen chloride |

Start: C[C@@H]1OC(=C=S)[C@@H](C)[C@@H]1O

| product | barrier (kcal/mol) | reaction energy (kcal/mol) | kind |
|---|---|---|---|
| C/C=C(/C=S)OC(C)C=O | 53.4 ± 0.7 | -0.6 ± 0.7 |  |
| C=C[C@@H](O)[C@H](C)C(=O)C=S | 55.2 ± 0.7 | -3.8 ± 0.7 |  |
| C=C[C@@H](O)[C@H](C)C(O)=C=S | 65.7 ± 0.7 | +12.9 ± 0.7 |  |
| CC1=CC(C)OC1=C=S.O | 69.5 ± 0.7 | +6.7 ± 0.7 | loss of water |
| C=C[C@H](O)[C@H](C)OC=C=S | 88.5 ± 2.2 | +22.3 ± 0.7 |  |
| CCOC(=C=S)C(C)C=O | 90.0 ± 0.7 | +9.9 ± 0.7 |  |